Lowest calculated barriers found (gas phase, electronic energies; reactants and products apart; closed-shell steps only; from a machine-learned potential)

CC1CCPC1.CN(C)SC#N
→ C[C@H]1CPC[C@@H]1N[C]SN(C)C: barrier 85.3 ± 2.2 kcal/mol; energy change 14.4 ± 0.8 kcal/mol  (addition)
C=CC(N)(O)C#CC
→ C=CC(=O)C#CC.N: barrier 39.2 ± 0.6 kcal/mol; energy change 2.6 ± 0.6 kcal/mol  (loss of ammonia)
→ C=CC(=N)C#CC.O: barrier 48.0 ± 0.6 kcal/mol; energy change 3.8 ± 0.6 kcal/mol  (loss of water)
→ C=C=C1[C@H](C)[C@@]1(N)O: barrier 53.4 ± 0.6 kcal/mol; energy change 15.1 ± 0.6 kcal/mol
→ C#CC.C=CC(N)=O: barrier 53.6 ± 0.6 kcal/mol; energy change -5.0 ± 0.6 kcal/mol
→ C=C=C1[C@H](C)[C@]1(N)O: barrier 55.0 ± 0.6 kcal/mol; energy change 15.2 ± 0.6 kcal/mol
→ C#C.CC=C=C(N)O: barrier 70.0 ± 0.6 kcal/mol; energy change 38.3 ± 0.6 kcal/mol  (loss of acetylene)
→ C=CC1(N)O/C1=C/C: barrier 74.1 ± 0.6 kcal/mol; energy change -0.3 ± 0.6 kcal/mol
→ C=C.CC#CC(N)=O: barrier 74.7 ± 0.6 kcal/mol; energy change -2.4 ± 0.6 kcal/mol  (loss of ethylene)
CC1=NC(C#N)=CCN1
→ C=C/C(C#N)=N\C(C)=N: barrier 41.2 ± 0.6 kcal/mol; energy change 20.4 ± 0.6 kcal/mol  (ring opening)
→ CC1N=C(C#N)C=CN1: barrier 58.3 ± 0.6 kcal/mol; energy change 6.0 ± 0.6 kcal/mol  ([1,5] hydrogen shift)
→ C[C@]12N=C(C#N)C[C@H]1N2: barrier 69.1 ± 0.7 kcal/mol; energy change 20.8 ± 0.6 kcal/mol
→ C=C1N=C(C#N)CCN1: barrier 74.0 ± 0.7 kcal/mol; energy change 10.6 ± 0.6 kcal/mol  ([1,5] hydrogen shift)
→ C[C@H]1N=C(C#N)[C@@H]2CN12: barrier 77.5 ± 0.6 kcal/mol; energy change 25.4 ± 0.6 kcal/mol
NC1=C(NCF)C1=O
→ C=NC1=C(N)C1=O.F: barrier 52.2 ± 0.6 kcal/mol; energy change 17.0 ± 0.6 kcal/mol  (loss of hydrogen fluoride)
→ N=C1C(O)=C1NCF: barrier 55.7 ± 0.6 kcal/mol; energy change 19.8 ± 0.6 kcal/mol  ([1,5] hydrogen shift)
→ NC1=C(O)C/1=N/CF: barrier 57.0 ± 0.6 kcal/mol; energy change 16.8 ± 0.6 kcal/mol  ([1,5] hydrogen shift)
CCOC(C)CN(C)O
→ C=NCC(C)OCC.O: barrier 58.8 ± 0.6 kcal/mol; energy change -21.1 ± 0.6 kcal/mol  (loss of water)
→ CCOC(C)/C=N/C.O: barrier 59.0 ± 0.6 kcal/mol; energy change -24.7 ± 0.6 kcal/mol  (loss of water)
→ CCOC(C)/C=N\C.O: barrier 69.6 ± 0.6 kcal/mol; energy change -20.5 ± 0.6 kcal/mol  (loss of water)
N/C=C1\CO[C@]1(ON)[C@H](S)Cl
→ Cl.N/C=C1\COC1(C=S)ON: barrier 42.5 ± 0.8 kcal/mol; energy change 18.4 ± 0.8 kcal/mol  (loss of hydrogen chloride)
→ N=O.NCC1=C(C(S)Cl)OC1: barrier 57.8 ± 0.8 kcal/mol; energy change 41.4 ± 0.8 kcal/mol
→ NCC1=C(ON)OC1.S=CCl: barrier 57.9 ± 0.8 kcal/mol; energy change 34.9 ± 0.8 kcal/mol
→ NC[C@@]12CO[C@]1(ON)[C@@H](Cl)S2: barrier 62.8 ± 2.1 kcal/mol; energy change -2.0 ± 0.8 kcal/mol
CNCCN(C)/C=C\CCl
→ CN1CCN(C)C1CCCl: barrier 55.4 ± 0.7 kcal/mol; energy change -15.1 ± 0.7 kcal/mol
CC[C@H](CF)[C@H]1CB1O
→ CC/C(=C/CBO)CF: barrier 33.4 ± 0.6 kcal/mol; energy change -16.7 ± 0.6 kcal/mol
→ C[C@H]1B(O)CC[C@@H]1CF: barrier 35.5 ± 0.6 kcal/mol; energy change -37.9 ± 0.6 kcal/mol
→ CCC(CF)CCB=O: barrier 48.1 ± 0.6 kcal/mol; energy change -35.5 ± 0.6 kcal/mol
→ C=C(BO)C(CC)CF: barrier 58.2 ± 0.6 kcal/mol; energy change -15.9 ± 0.6 kcal/mol
→ C[C@H]1B(O)CC[C@H]1CF: barrier 58.4 ± 0.6 kcal/mol; energy change -37.1 ± 0.6 kcal/mol
→ C=C(CC)C1CB1O.F: barrier 62.6 ± 0.7 kcal/mol; energy change 10.8 ± 0.6 kcal/mol  (loss of hydrogen fluoride)
NC12CP1(F)=[N+]2[S-]
→ N=C1CP(F)N1S: barrier 12.2 ± 0.5 kcal/mol; energy change -0.5 ± 0.5 kcal/mol
→ C=C(N)/[N+]([S-])=P/F: barrier 25.5 ± 0.5 kcal/mol; energy change 19.0 ± 0.5 kcal/mol
→ NC12CP(F)N1S2: barrier 33.7 ± 0.5 kcal/mol; energy change 15.2 ± 0.5 kcal/mol  ([1,3] shift of a group)
CN1COCNC1=O
→ CN1COCN=C1O: barrier 45.6 ± 0.6 kcal/mol; energy change 12.4 ± 0.6 kcal/mol  ([1,3] hydrogen shift)
→ C=NC(=O)N(C)CO: barrier 68.0 ± 0.6 kcal/mol; energy change 11.5 ± 0.6 kcal/mol
→ COC1=NCOCN1: barrier 75.8 ± 0.6 kcal/mol; energy change 18.1 ± 0.6 kcal/mol  ([1,3] shift of a group)
→ CNCOCN=C=O: barrier 76.5 ± 0.6 kcal/mol; energy change 17.1 ± 0.6 kcal/mol
→ CN(C=O)COC=N: barrier 92.2 ± 0.6 kcal/mol; energy change 9.8 ± 0.6 kcal/mol
C[C@H]1O[C@H](N)S1.S=CCOCS
→ C[C@H]1O[C@H](NSCCOCS)S1: barrier 49.2 ± 0.8 kcal/mol; energy change -14.7 ± 0.8 kcal/mol  (addition)
CCN=C=C=C1CCCO1
→ C=C.N#C/C=C1\CCCO1: barrier 34.9 ± 0.7 kcal/mol; energy change -17.6 ± 0.7 kcal/mol  (loss of ethylene)
→ C/C=N\[C]/C=C1\CCCO1: barrier 55.7 ± 0.7 kcal/mol; energy change 4.3 ± 0.7 kcal/mol  ([1,4] hydrogen shift)